Isomers, calculated energies in kcal/mol (gas phase, electronic energies; best shapes found; machine-learned potential)

| isomer | energy |
|---|---|
| B[C@H]1C[Si@H](N)[C@@]1(C)SCCC | 0.0 |
| CCC[S+]1[BH2-]C(C)C1(C)[SiH]=N | 23.8 ± 0.8 |
| B[C@@H](C[SiH]=N)[C@H](C)SCCC | 30.4 ± 0.8 |

---

| isomer | energy |
|---|---|
| CC1=C(N)CC(F)=C(O)N1 | 0.0 |
| C=C=C(N)CC(F)C(=N)O | 22.7 ± 0.7 |
| CC1=C(N)CC(F)=C([O-])[NH2+]1 | 25.2 ± 0.7 |
| CC1=C(N)CC(F)=C([OH2+])[N-]1 | 68.3 ± 0.7 |

---

| isomer | energy |
|---|---|
| C=[N+](C)COC(C)=O | 0.0 |
| CC1=[O+]CN(C)CO1 | 6.5 ± 0.6 |
| C=[N+]1COC(C)(O)C1 | 6.8 ± 0.6 |
| C=NCO/C(C)=[O+]\C | 23.9 ± 0.6 |
| C=NC[O+](C)C(C)=O | 42.5 ± 0.6 |

---

| isomer | energy |
|---|---|
| O=CNP12=CC1N2 | 0.0 |
| C1=NP2NCC2O1 | 2.8 ± 0.5 |
| N=CC1OCN=P1 | 21.7 ± 0.5 |
| C1=[O+][CH-]N=PNC1 | 41.3 ± 2.1 |

---

| isomer | energy |
|---|---|
| CCC(C)(Br)C=O | 0.0 |
| C/C=C(/C)C(O)Br | 8.6 ± 0.5 |
| CC[C@]1(C)O[C@H]1Br | 19.8 ± 0.5 |

---

| isomer | energy |
|---|---|
| CC1CSCN1CCl | 0.0 |
| CC1CSN(CCl)C1 | 6.8 ± 0.6 |
| CC1CSCN(Cl)C1 | 21.1 ± 0.6 |
| C=C(C)CN(Cl)CS | 41.2 ± 0.6 |